Isomers by computed energy, kJ/mol (electronic energies, gas phase; best shapes found; machine-learned potential, ±3 kJ/mol)

isomer,energy
C[C@@H]1[C@H](C)SC(=N)[C@H]1O,0
C[C@H]([C@H](C)S)[C@H](O)C#N,55
CCC(C)SC(=N)C=O,66
C[C@H](S[C]N)[C@@H](C)C=O,180

isomer,energy
CNC#C/C(=N/N)N(C)C,0
CN=C=C=C(NN)N(C)C,4
CN1C=C1/C(=N/N)N(C)C,136

isomer,energy
C[C@H]1C[C@](C)(S)NCO1,0
C=N[C@@](C)(S)C[C@H](C)O,54
C=[NH+][C@@](C)([S-])C[C@H](C)O,132

isomer,energy
CC/C=C1/CCC1C(F)F,0
C=CC[C@H]1CC[C@H]1C(F)F,9
FC(F)[C@@H]1CC[C@@H]1C1CC1,30